Lowest calculated barriers found (gas phase, electronic energies; reactants and products apart; machine-learned potential)

From C/C=C/C(C#CO)CF
1. C=C[C@@H]1/C(=C/O)[C@H]1CF; Ea = 2.29 ± 0.03 eV; reaction energy -0.23 ± 0.03 eV
2. C=C[C@@H]1/C(=C/O)[C@@H]1CF; Ea = 2.34 ± 0.03 eV; reaction energy -0.28 ± 0.03 eV
3. C=C(C#CO)/C=C/C.F; Ea = 2.68 ± 0.03 eV; reaction energy +0.24 ± 0.03 eV
4. C/C=C/C(C=C=O)CF; Ea = 2.71 ± 0.03 eV; reaction energy -1.29 ± 0.03 eV
5. C/C=C/C(=C\[C]O)CF; Ea = 2.76 ± 0.03 eV; reaction energy +0.78 ± 0.03 eV

* * *

From C#CC(O)SC.C1=NCNON1
1. C=C([C@@H]1N=CNON1)[C@@H](O)SC; Ea = 1.40 ± 0.04 eV; reaction energy -1.85 ± 0.04 eV
2. CSC(O)/C=C/N1C=NONC1; Ea = 1.87 ± 0.04 eV; reaction energy -2.07 ± 0.04 eV

* * *

From N#CN1OO1.O=C=C=NCS
1. N#CN=O.O=C=O.[C-]#[N+]CS; Ea = 0.15 ± 0.04 eV; reaction energy -5.94 ± 0.03 eV
2. N#Cn1oo/c(=N/CS)c1=O; Ea = 1.07 ± 0.09 eV; reaction energy -4.46 ± 0.03 eV

* * *

From C#CC(C)OC1=C(C)CN1
1. CC=C=CC1(C)CNC1=O; Ea = 0.95 ± 0.03 eV; reaction energy -1.92 ± 0.03 eV
2. C#CC(C)OC(=N)C(=C)C; Ea = 1.31 ± 0.03 eV; reaction energy -1.20 ± 0.03 eV
3. C#CC=C.CC1CNC1=O; Ea = 1.57 ± 0.09 eV; reaction energy -0.74 ± 0.03 eV
4. C#C[C@@H](C)OC1=NC[C@H]1C; Ea = 3.25 ± 0.03 eV; reaction energy -0.66 ± 0.03 eV
5. C#CC(C)O.C=C(C)C#N; Ea = 3.88 ± 0.03 eV; reaction energy -0.71 ± 0.03 eV

* * *

From NC1CS/C(=N/F)N1
1. N=CCSC(=N)NF; Ea = 2.05 ± 0.03 eV; reaction energy +1.02 ± 0.02 eV
2. F.NC1CSN=C=N1; Ea = 2.16 ± 0.09 eV; reaction energy +0.39 ± 0.03 eV
3. N=CCS/C(N)=N/F; Ea = 2.44 ± 0.02 eV; reaction energy +0.55 ± 0.02 eV
4. NC1CSN=C(F)N1; Ea = 2.54 ± 0.02 eV; reaction energy -1.55 ± 0.02 eV
5. F/N=c1\[nH]ccs1.N; Ea = 2.89 ± 0.02 eV; reaction energy +0.59 ± 0.02 eV
6. NC(CS)N=C=NF; Ea = 3.43 ± 0.02 eV; reaction energy +1.61 ± 0.02 eV

* * *

From CN1OC1(F)N[SiH2]O
1. CN1OC1=N.O[SiH2]F; Ea = 1.18 ± 0.02 eV; reaction energy +0.02 ± 0.02 eV
2. CN([O-])/C(F)=[NH+]/[SiH2]O; Ea = 1.58 ± 0.02 eV; reaction energy -0.04 ± 0.02 eV
3. CN(N[SiH2]O)C(=O)F; Ea = 1.64 ± 0.03 eV; reaction energy -1.58 ± 0.02 eV
4. CN(O[SiH2]O)C(=N)F; Ea = 1.90 ± 0.02 eV; reaction energy -0.76 ± 0.02 eV
5. C=NC(O)(F)N[SiH2]O; Ea = 2.02 ± 0.03 eV; reaction energy -1.87 ± 0.02 eV

* * *

From N=S.O=C1N=CC=C1O
1. O=C1N=C([NH2+][S-])C=C1O; Ea = 1.45 ± 0.09 eV; reaction energy -1.04 ± 0.09 eV

* * *

From C=C(/C=C(/C)O)C(=O)CO
1. CC(=O)/C=C(\C)C(=O)CO; Ea = 1.21 ± 0.02 eV; reaction energy -0.20 ± 0.02 eV

* * *

From C=C1C[Si]1(F)P.COC(N)CBr
1. C=C(C)C[Si@@](F)(P)O[C@H](N)CBr; Ea = 1.94 ± 0.04 eV; reaction energy -4.00 ± 0.04 eV
2. CO[C@@H](CBr)NC[C@@H]1C[Si@@]1(F)P; Ea = 1.95 ± 0.04 eV; reaction energy -1.04 ± 0.04 eV

* * *

From CC1(C)CC1(O)F
1. CC1(C)CC1=O.F; Ea = 2.19 ± 0.02 eV; reaction energy +0.81 ± 0.02 eV
2. CC(C)(C)C(=O)F; Ea = 2.78 ± 0.02 eV; reaction energy -1.41 ± 0.02 eV
3. CC(C)CC(=O)F; Ea = 2.92 ± 0.02 eV; reaction energy -1.37 ± 0.02 eV
4. CC1(C)C=C1O.F; Ea = 3.15 ± 0.02 eV; reaction energy +1.79 ± 0.02 eV

* * *

From C=C1ONC1=O.ONC(O)CF
1. C=C(ON)C(=O)N(O)C(O)CF; Ea = 1.34 ± 0.04 eV; reaction energy -1.17 ± 0.04 eV
2. C[C@@]1(O[C@@H](CF)NO)ONC1=O; Ea = 2.16 ± 0.04 eV; reaction energy -1.01 ± 0.04 eV

* * *

From C[C@@H](CO)[C@](C)(O)N(C)C
1. CC(=O)C(C)CO.CNC; Ea = 1.33 ± 0.03 eV; reaction energy +0.23 ± 0.03 eV
2. CC(=O)N(C)C.CCCO; Ea = 3.09 ± 0.03 eV; reaction energy -0.26 ± 0.03 eV
3. C=C(C)C(C)(O)N(C)C.O; Ea = 3.13 ± 0.03 eV; reaction energy +0.41 ± 0.03 eV